Calculated relative energies of isomers, kcal/mol (electronic energies, gas phase; best shapes found; from a machine-learned potential)

| isomer | energy |
|---|---|
| O=C1C=CC2C=CN1C2 | 0.0 |
| C=[N+]1C=CC=CC=C1[O-] | 11.9 ± 0.6 |
| O=C=C[C@@H]1[C@@H]2C=NC[C@H]12 | 13.9 ± 0.7 |

| isomer | energy |
|---|---|
| C=C=CSC(=O)CC(C)=O | 0.0 |
| C#CCOC(=S)CC(C)=O | 14.9 ± 0.7 |
| C=C=COC(=S)CC(C)=O | 15.8 ± 0.7 |
| CC1(O)C=C=COC(=S)C1 | 22.7 ± 0.7 |
| C#CCOC(=S)CC(=C)O | 24.9 ± 0.7 |
| C#C/C=[O+]\C([S-])CC(C)=O | 73.2 ± 2.1 |

| isomer | energy |
|---|---|
| N=Cc1cc(S)co1 | 0.0 |
| N=CC1=CC(=S)CO1 | 4.2 ± 0.6 |
| N=CC(=O)/C=C1\CS1 | 20.7 ± 0.6 |
| N=C=C1C=C(S)CO1 | 31.8 ± 0.6 |
| S=C1COC2(C=N2)C1 | 37.8 ± 0.6 |

| isomer | energy |
|---|---|
| CC(=[OH+])CCl | 0.0 |
| C/[O+]=C/CCl | 21.9 ± 0.3 |
| C/[O+]=C\CCl | 24.3 ± 0.3 |
| C=[O+]CCCl | 25.4 ± 0.3 |
| ClC1CC[OH+]1 | 27.7 ± 0.3 |
| ClCC1C[OH+]1 | 30.6 ± 0.3 |
| OCC1C[Cl+]1 | 35.8 ± 0.3 |
| OC1C[Cl+]C1 | 36.0 ± 0.3 |
| OC[CH+]CCl | 45.6 ± 0.4 |